Calculated reactions, lowest barriers found (gas phase, no zero-point energy; reactants and products apart; from a machine-learned potential, ±3 kJ/mol)

Start: C=C1NC(Br)=COC1(C)O

| product | reaction energy (kJ/mol) | barrier (kJ/mol) | kind |
|---|---|---|---|
| C=C(NC(Br)C=O)C(C)=O | -34 | 164 |  |
| C/C([O-])=C(C)\[NH+]=C(\Br)C=O | 56 | 180 |  |
| C=C(N/C(Br)=C\O)C(C)=O | 10 | 195 |  |
| C=C=C(C)O.N=C(Br)C=O | 167 | 247 | retro-[4+2] cycloaddition |
| CC1=NC(Br)=COC1(C)O | -28 | 277 | [1,3] hydrogen shift |
| Br.C=C1N=C=COC1(C)O | 262 | 285 | loss of hydrogen bromide |
| C=C1NC(Br)=COC1=C.O | 93 | 291 | loss of water |
| C=C1N=C[C@H](Br)O[C@]1(C)O | -12 | 296 |  |

Start: C/C(N)=C(\S)Br.C=C1CC1F

| product | reaction energy (kJ/mol) | barrier (kJ/mol) | kind |
|---|---|---|---|
| C[C@](N)(C[C@H]1C[C@H]1F)C(=S)Br | -139 | 62 | addition |
| C[C@](N)(C(=S)Br)[C@@]1(C)C[C@@H]1F | -153 | 64 | addition |
| CC(=N)[C@](S)(Br)C[C@H]1C[C@@H]1F | -152 | 116 | addition |
| CC(=N)[C@](S)(Br)[C@]1(C)C[C@H]1F | -147 | 121 | addition |
| C/C(N[C@]1(C)C[C@H]1F)=C(\S)Br | -132 | 212 | addition |